Addition, calculated barrier and reaction energy (electronic energies, gas phase; relative to separate molecules)

(barrier, reaction energy; kcal/mol)
- C#CCCO.F → C=C(F)CCO: 42.7 ± 0.5, -27.1 ± 0.4
- CC(Cl)=C1CC1.Cc1coc(O)n1 → C=C1N=C(O)O[C@H]1[C@](C)(Cl)C1CC1: 37.2 ± 0.9, -27.5 ± 0.9
- C/N=c1/oc(Cl)cs1.ClC1=CCC1 → C=NC1(C2(Cl)CCC2)OC(Cl)=CS1: 39.3 ± 0.9, -18.4 ± 0.9
- C/N=C1\CC1=O.COP(C)NO → C/N=C1\CC1(O)N(O)P(C)OC: 20.6 ± 0.9, -28.4 ± 0.8
- C#CC#CN=C.C/C=C\C(N)=O → C#CC#CN(C)C(C=C)C(N)=O: 44.8 ± 2.2, -14.7 ± 0.8
- C#CC(O)CS.NC1C=CCO1 → N[C@H]1OCC[C@@H]1C=C=C(O)CS: 34.9 ± 0.9, -28.3 ± 0.8